Isomers by computed energy, kcal/mol (gas phase, no zero-point energy; best shapes found)

COCC(N)C(=O)NCP(C)C < COCC(N)C(=O)CP(C)CN < COC[C@@H]1N[C@]1(O)NCP(C)C
0.0, 17.8 ± 0.8, 41.5 ± 0.8

---

CC=C=C(C)N(C)C#N < CC#CC(C)N=C=NC < CC=C=C1CN[C]N1C
0.0, 7.6 ± 0.6, 15.8 ± 0.6

---

C/C=C(/C)[C@@H](C)[C@@H](C)C=O < C=C[C@@]1(C)OC[C@H](C)[C@@H]1C < C=C[C@@](C)(O)[C@@H](C)C(=C)C < C=CC(=C)[C@@H](C)[C@@H](C)CO < C=C=C(C)OCC(C)CC
0.0, 0.7 ± 0.4, 8.7 ± 0.4, 12.1 ± 0.4, 28.6 ± 0.4

---

CC(C)(C)CCN=[N+]=[N-] < CC(C)(C)C/C=N\N=N < C=N/N=N\CC(C)(C)C
0.0, 11.2 ± 0.6, 18.3 ± 0.6

---

O=C1CCCNC=C1Cl < OC1=C(Cl)[C@@H]2C[C@H]1CN2 < O=C[C@@]1(Cl)[C@@H]2CCN[C@@H]21 < O=C=C(Cl)C1CCCN1 < CCC/N=C\C(Cl)=C=O < C=NC(CC)C(Cl)=C=O < [O-]/C=C(\Cl)C1CCC=[NH+]1
0.0, 9.0 ± 0.6, 16.4 ± 0.6, 19.0 ± 0.6, 27.6 ± 0.6, 30.2 ± 0.6, 44.2 ± 0.6

---

CCC1C(=O)C(C)=C1C < C/C=C/C(C)C(C)=C=O < C=C1[C@@]2(C)[C@H](CC)[C@@]12O < CCC1=C(O)C(C)=C1C
0.0, 8.9 ± 0.4, 47.9 ± 0.4, 49.4 ± 0.4

---

CC1=CCC=C(S)C1Br < C[C@H]1C=CC=C(S)[C@@H]1Br < CC1=C(Br)C(S)=CCC1 < C[C@H]1[C@H]2C[C@H]2C(=S)[C@@H]1Br < C[C@@H]1C(Br)=C(S)[C@@H]2C[C@H]12 < C=C/C=C(S)\C(Br)=C\C
0.0, 1.6 ± 0.6, 5.1 ± 0.6, 12.0 ± 0.6, 13.7 ± 0.6, 23.7 ± 0.6

---

NC(CC(=O)O)C(=O)NCS < N[C@@H]1CC(=O)O[C@]1(O)NCS < NC(CC(=O)O)/C(O)=N\CS < N[C@@H]1C=C(O)O[C@@]1(O)NCS
0.0, 15.8 ± 0.8, 18.8 ± 0.8, 38.2 ± 0.8

---

NCC(=O)NCc1ccco1 < N/C=C(/O)NCc1ccco1 < C=C1OC=CC1OC(=N)CN < N/C=C(\[O-])[NH2+]Cc1ccco1
0.0, 25.4 ± 0.8, 33.1 ± 0.8, 45.2 ± 0.8

---

CC(C)(N)c1cccs1 < C#C/C=C(\S)C(C)(C)N < C#CCC(=S)C(C)(C)N < CC(C)(N)C1C=C=CS1
0.0, 48.1 ± 0.6, 51.2 ± 0.6, 75.0 ± 2.1